Computed reactions, easiest found (gas phase, no zero-point energy; products apart)

# C[C@@H]1CC[C@@](C)(Br)C1

| product | reaction energy (kJ/mol) | barrier (kJ/mol) | kind |
|---|---|---|---|
| Br.CC1=CCC(C)C1 | 85 ± 2 | 179 ± 2 | loss of hydrogen bromide |
| Br.C=C1CCC(C)C1 | 99 ± 2 | 187 ± 2 | loss of hydrogen bromide |
| C[C@@H]1CC[C@@H](C)C1Br | 11 ± 2 | 231 ± 2 |  |
| C[C@@H]1C[C@@H](Br)[C@@H](C)C1 | 8 ± 2 | 240 ± 2 |  |

# C/C(Br)=C(\N)[C@@H](C)[C@H](N)O

| product | reaction energy (kJ/mol) | barrier (kJ/mol) | kind |
|---|---|---|---|
| C/C(Br)=C(\N)C(C)C=O.N | 56 ± 3 | 186 ± 3 | loss of ammonia |

# C=CC(CCl)N(NC)OC

| product | reaction energy (kJ/mol) | barrier (kJ/mol) | kind |
|---|---|---|---|
| C=CC(CCl)/N=N/C.CO | -70 ± 3 | 135 ± 3 | loss of methanol |
| C=COC.CN/N=C/CCl | -58 ± 3 | 223 ± 9 |  |

# CC(O)(O)SS

| product | reaction energy (kJ/mol) | barrier (kJ/mol) | kind |
|---|---|---|---|
| CC(=O)O.SS | -5 ± 2 | 134 ± 2 | loss of acetic acid |
| CC(=O)SS.O | 13 ± 2 | 180 ± 2 | loss of water |
| CC(O)(S)SO | 82 ± 2 | 257 ± 2 |  |
| C=C(O)SS.O | 85 ± 2 | 296 ± 2 | loss of water |